Calculated start, saddle point and product (gas phase, electronic energies; ±0.6 kcal/mol)

NCSC(=S)PN → C=N.NPC(=S)S

14
reactant, positions in Å
N 2.084 1.505 -1.013
C 2.090 0.078 -0.956
S 1.223 -0.707 0.468
C -0.443 -0.558 0.037
S -1.051 0.223 -1.268
P -1.543 -1.536 1.155
N -3.002 -0.697 1.193
H 2.473 1.917 -0.178
H 1.140 1.846 -1.138
H 1.622 -0.331 -1.847
H 3.108 -0.299 -0.872
H -0.960 -1.044 2.342
H -2.958 0.310 1.110
H -3.682 -1.062 0.546

14
transition state, 29.0 kcal/mol above the reactant
N 1.977 1.158 -1.408
C 2.334 -0.046 -1.583
S 1.209 -0.449 1.458
C -0.287 -0.214 0.786
S -0.737 0.857 -0.472
P -1.590 -1.366 1.391
N -3.099 -0.669 1.068
H 2.684 1.882 -1.445
H 0.817 1.256 -0.996
H 1.571 -0.810 -1.487
H 3.355 -0.323 -1.814
H -1.456 -0.988 2.738
H -3.176 0.334 1.147
H -3.499 -0.978 0.196

14
product, +20.7 kcal/mol relative to the reactant
N 2.221 1.247 -1.589
C 3.213 0.640 -1.073
S 0.820 -1.346 1.066
C -0.634 -0.797 0.561
S -0.937 0.418 -0.630
P -2.140 -1.627 1.219
N -3.429 -0.562 1.003
H 2.525 1.917 -2.293
H 0.355 0.689 -0.951
H 3.020 -0.104 -0.309
H 4.247 0.832 -1.358
H -1.823 -1.336 2.557
H -3.316 0.427 1.161
H -4.021 -0.752 0.213

Bond lengths, start to saddle to product (Å; atoms in order): N1-H9 1.01, 1.24, 2.05; C2-S3 1.84, 3.27, 3.78; S5-H9 2.73, 1.69, 1.36


CC#CCC(=O)C(O)F → CC#CC[C@@]1(O)O[C@@H]1F

16
reactant, positions in Å
C -1.393 0.325 1.327
O -2.698 0.004 1.492
C -1.183 1.166 0.060
O -2.149 1.602 -0.517
C 0.242 1.458 -0.356
F -0.940 1.154 2.355
C 0.969 0.216 -0.608
C 1.524 -0.836 -0.809
C 2.211 -2.099 -1.058
H -0.777 -0.570 1.361
H -3.212 0.645 0.981
H 0.719 2.012 0.455
H 0.212 2.089 -1.241
H 2.140 -2.376 -2.108
H 3.263 -2.022 -0.793
H 1.768 -2.898 -0.466

16
transition state, 47.4 kcal/mol above the reactant
C -1.164 0.360 1.499
O -2.272 -0.206 1.142
C -0.961 1.288 0.338
O -1.956 2.033 0.044
C 0.219 1.363 -0.563
F -1.282 1.230 2.647
C 0.858 0.062 -0.734
C 1.339 -1.034 -0.867
C 1.904 -2.369 -1.021
H -0.292 -0.265 1.720
H -2.678 1.701 0.638
H 0.909 2.062 -0.074
H -0.073 1.802 -1.515
H 1.812 -2.706 -2.050
H 2.957 -2.377 -0.747
H 1.375 -3.074 -0.383

16
product, +19.1 kcal/mol relative to the reactant
C -1.078 0.367 1.500
O -1.977 0.092 0.473
C -1.088 1.215 0.321
O -1.659 2.456 0.377
C -0.098 1.141 -0.809
F -1.648 0.890 2.621
C 0.673 -0.098 -0.817
C 1.308 -1.122 -0.807
C 2.073 -2.365 -0.811
H -0.348 -0.391 1.749
H -2.188 2.510 1.180
H 0.565 2.002 -0.727
H -0.656 1.252 -1.740
H 2.110 -2.789 -1.812
H 3.094 -2.193 -0.476
H 1.615 -3.098 -0.150

Bond lengths, start to saddle to product (Å; atoms in order): O2-H11 0.97, 2.01, 2.53; O2-C3 2.39, 2.14, 1.44; O4-H11 2.07, 0.99, 0.96


CSC(=C=N)[C@@H]1C[C@H]1C → CSC1=CCC(C)C1=N ([1,3] shift of a group)

20
reactant, positions in Å
C 2.293 -1.970 0.645
S 1.563 -1.971 -1.007
C 0.102 -1.024 -0.721
C -1.042 -1.669 -0.805
N -2.102 -2.284 -0.745
C 0.181 0.434 -0.453
C 0.218 0.926 0.981
C -0.988 1.177 0.125
C -1.281 2.570 -0.359
H 2.442 -0.952 0.995
H 3.260 -2.462 0.555
H 1.668 -2.523 1.342
H -2.572 -2.431 -1.635
H 0.795 0.983 -1.157
H 0.859 1.766 1.207
H 0.143 0.174 1.753
H -1.856 0.571 0.354
H -0.354 3.100 -0.580
H -1.883 2.554 -1.267
H -1.822 3.142 0.396

20
transition state, 52.6 kcal/mol above the reactant
C 2.480 -2.265 0.103
S 1.602 -1.657 -1.355
C 0.399 -0.600 -0.584
C -0.868 -1.052 -0.646
N -1.963 -1.582 -0.803
C 0.838 0.578 0.065
C 0.075 1.220 1.178
C -1.346 1.223 0.751
C -1.798 1.969 -0.454
H 2.865 -1.435 0.688
H 3.309 -2.869 -0.259
H 1.820 -2.881 0.709
H -2.335 -1.586 -1.751
H 1.706 1.067 -0.365
H 0.447 2.237 1.325
H 0.212 0.678 2.116
H -2.045 0.557 1.237
H -1.081 2.745 -0.727
H -1.924 1.326 -1.332
H -2.768 2.437 -0.271

20
product, -36.5 kcal/mol relative to the reactant
C 2.567 -2.219 -0.204
S 1.579 -1.378 -1.461
C 0.597 -0.335 -0.445
C -0.880 -0.428 -0.431
N -1.632 -1.260 -1.032
C 1.006 0.623 0.402
C -0.140 1.276 1.120
C -1.400 0.695 0.447
C -2.136 1.724 -0.402
H 3.211 -1.518 0.318
H 3.180 -2.944 -0.733
H 1.922 -2.737 0.501
H -1.056 -1.911 -1.570
H 2.039 0.894 0.569
H -0.095 2.364 1.030
H -0.103 1.047 2.187
H -2.088 0.275 1.181
H -1.458 2.159 -1.139
H -2.961 1.254 -0.934
H -2.526 2.530 0.219

Changing bonds at start, saddle and product (Å; atoms numbered as listed): C6-C8 1.50, 2.38, 2.41; C4-C8 2.99, 2.71, 1.52